[R]CC(N)(O)CCl (loss of water): calculated barriers for 9 substituents R (electronic energies, gas phase; products apart; closed-shell steps only; lowest routes found; machine-learned potential)

R = 4-fluorophenyl: NC(O)(CCl)Cc1ccc(F)cc1 → N=C(CCl)Cc1ccc(F)cc1.O

| R | barrier (kJ/mol) | reaction energy (kJ/mol) |
|---|---|---|
| tert-butyl | 219 ± 3 | 45 ± 3 |
| propynyl | 242 ± 3 | 59 ± 3 |
| 4-methylphenyl | 237 ± 4 | 60 ± 4 |
| methylsulfonyl | 248 ± 3 | 58 ± 3 |
| fluoromethyl | 240 ± 2 | 52 ± 2 |
| isopropenyl | 225 ± 3 | 57 ± 3 |
| 4-pyridyl | 241 ± 4 | 63 ± 4 |
| H | 240 ± 2 | 59 ± 2 |
| 4-fluorophenyl | 230 ± 4 | 61 ± 4 |